Easiest reactions found, calculated (electronic energies, gas phase; ±0.6 kcal/mol)

reaction, barrier, reaction energy (kcal/mol)
CC#C/N=C\C(C)SC -> CC=C=N/C=C(/C)SC | 50 | -10